Loss of hydrogen, calculated barrier and reaction energy (gas phase, electronic energies; reactants and products apart; closed-shell steps only; machine-learned potential)

barrier, reaction energy in kcal/mol
COC[SiH3] → COC=[SiH2].[H][H]: 86.5 ± 0.3, 51.1 ± 0.3
C[Si](C)(C)COC[SiH3] → C[Si](C)(C)C1OC[SiH2]1.[H][H]: 82.1 ± 0.6, 29.0 ± 0.6
NC(N)=C(O)S → N=C(N)C(O)=S.[H][H]: 52.9 ± 0.5, 9.9 ± 0.4
O=CCOCCO → O=CCOCC=O.[H][H]: 95.8 ± 0.3, 27.9 ± 0.3
CO.COC → C=O.COC.[H][H]: 74.0 ± 0.2, 29.2 ± 0.2
CC(C)COC[SiH3] → CC1(C)COC[SiH2]1.[H][H]: 80.3 ± 0.5, 15.5 ± 0.5